Computed reactant, transition state and product (electronic energies, gas phase; ±2 kJ/mol)

C=NC#CPC → C=N[C]/C=P/C ([1,2] hydrogen shift)

12
reactant, positions in Å
C -0.483 -2.886 -1.639
N 0.374 -2.157 -1.030
C -0.026 -1.072 -0.356
C -0.276 -0.059 0.271
P -0.627 1.285 1.345
C 0.865 2.332 1.083
H -1.549 -2.670 -1.641
H -0.120 -3.755 -2.172
H -1.508 1.974 0.484
H 0.714 3.285 1.588
H 1.716 1.832 1.541
H 1.075 2.504 0.031

12
transition state, 198 kJ/mol above the reactant
C -0.369 -3.172 -1.312
N -0.193 -2.358 -0.312
C -0.175 -1.078 -0.354
C -0.003 0.168 -0.202
P -0.061 1.907 -0.501
C 0.134 2.524 1.234
H -0.339 -4.231 -1.111
H -0.555 -2.817 -2.321
H 1.108 0.566 -0.162
H 0.476 3.558 1.195
H -0.823 2.487 1.752
H 0.857 1.937 1.796

12
product, +53 kJ/mol relative to the reactant
C -0.486 -3.055 -1.890
N -0.265 -2.001 -1.148
C -0.078 -1.052 -0.472
C 0.182 0.074 0.258
P -0.419 1.642 -0.094
C 0.263 2.572 1.352
H 0.010 -3.974 -1.634
H -1.155 -2.958 -2.727
H 0.815 -0.094 1.125
H 0.543 3.572 1.025
H -0.494 2.676 2.130
H 1.141 2.086 1.775

Changing bonds at start, saddle and product (Å; atoms numbered as listed): P5–H9 1.41, 1.81, 2.45; C4–H9 2.39, 1.18, 1.09


CO[C@@]1(N)CO[C@H]1S → COC(N)(C=S)CO

17
reactant, positions in Å
C -0.824 -1.837 0.777
O 0.307 -1.141 0.297
C 0.001 0.103 -0.278
N -0.753 0.059 -1.495
C -0.497 1.197 0.681
O 0.611 2.044 0.316
C 1.254 0.989 -0.412
S 2.715 0.289 0.384
H -0.453 -2.708 1.307
H -1.471 -2.167 -0.038
H -1.405 -1.222 1.469
H -1.713 -0.209 -1.331
H -0.340 -0.600 -2.143
H -1.452 1.657 0.438
H -0.449 0.910 1.732
H 1.495 1.305 -1.424
H 3.513 1.297 0.014

17
transition state, 154 kJ/mol above the reactant
C -0.863 -1.823 0.764
O 0.296 -1.260 0.183
C 0.101 0.020 -0.331
N -0.794 0.124 -1.451
C -0.168 1.138 0.681
O 0.930 1.960 0.128
C 1.444 0.712 -0.673
S 2.904 0.406 0.264
H -0.559 -2.760 1.217
H -1.639 -2.024 0.021
H -1.275 -1.172 1.541
H -1.749 -0.084 -1.192
H -0.516 -0.522 -2.179
H -1.105 1.676 0.591
H 0.066 0.866 1.707
H 1.557 0.978 -1.719
H 1.908 1.730 0.742

17
product, -26 kJ/mol relative to the reactant
C -1.300 -1.631 0.379
O 0.060 -1.353 0.090
C 0.376 0.003 -0.225
N -0.263 0.503 -1.410
C 0.075 0.903 0.972
O 0.220 2.276 0.707
C 1.852 -0.092 -0.564
S 3.044 0.821 0.024
H -1.421 -2.705 0.271
H -1.969 -1.129 -0.323
H -1.568 -1.346 1.396
H -1.094 1.043 -1.231
H -0.423 -0.218 -2.096
H -0.968 0.758 1.253
H 0.701 0.573 1.804
H 2.063 -0.865 -1.302
H 1.158 2.426 0.549

Changing bonds at start, saddle and product (Å; atoms numbered as listed): O6–C7 1.43, 1.57, 3.14; S8–H17 1.34, 1.72, 2.53; O6–H17 3.01, 1.18, 0.96


C[C@H]1N=NC[C@@H](N)N1 → C=NNC(C)NC=N

18
reactant, positions in Å
C 2.276 -0.574 0.706
C 1.091 0.230 0.232
N 0.991 0.106 -1.250
N -0.031 0.588 -1.773
C -1.010 1.182 -0.840
C -1.360 0.156 0.236
N -1.997 -1.054 -0.265
N -0.119 -0.191 0.910
H 2.403 -0.460 1.781
H 2.127 -1.629 0.476
H 3.179 -0.243 0.201
H 1.264 1.294 0.427
H -1.886 1.470 -1.414
H -0.579 2.074 -0.378
H -2.060 0.607 0.943
H -1.529 -1.384 -1.102
H -2.965 -0.879 -0.505
H -0.106 -1.191 1.069

18
transition state, 208 kJ/mol above the reactant
C 2.044 -0.751 0.486
C 0.915 0.175 0.104
N 0.486 -0.064 -1.217
N -0.398 0.850 -1.693
C -0.876 1.787 -0.928
C -1.478 -0.282 0.570
N -1.521 -1.243 -0.322
N -0.269 -0.056 1.197
H 2.294 -0.646 1.541
H 1.767 -1.786 0.281
H 2.924 -0.515 -0.108
H 1.179 1.218 0.270
H -1.585 2.459 -1.393
H -0.539 2.027 0.077
H -2.344 0.327 0.798
H -0.564 -1.158 -0.909
H -2.369 -1.291 -0.873
H 0.024 -0.952 1.575

18
product, +13 kJ/mol relative to the reactant
C 2.062 -0.393 0.638
C 0.749 0.108 0.061
N 0.939 0.251 -1.371
N -0.066 0.620 -2.220
C -1.049 1.303 -1.774
C -1.447 -0.369 1.124
N -2.415 -1.165 1.366
N -0.351 -0.757 0.417
H 1.993 -0.449 1.721
H 2.275 -1.395 0.261
H 2.881 0.265 0.358
H 0.522 1.089 0.482
H -1.789 1.612 -2.498
H -1.176 1.608 -0.741
H -1.394 0.668 1.461
H 1.456 -0.508 -1.785
H -3.128 -0.692 1.908
H -0.369 -1.695 0.049

Changing bonds at start, saddle and product (Å; atoms numbered as listed): C5–C6 1.53, 2.62, 3.37; N7–H16 1.01, 1.12, 5.03; N3–H16 2.93, 1.55, 1.01